Easiest calculated reactions found for C#C/C=C\C(=O)OC, by partner (gas phase, no zero-point energy; relative to separate molecules; products in contact; closed-shell steps only; from a machine-learned potential, ±3 kJ/mol)

| partner | products | barrier (kJ/mol) | reaction energy (kJ/mol) |
|---|---|---|---|
| formaldehyde oxide | C#C/C=C\C1(OC)OCOO1 | -9 | -160 |
| phosphaethene | COC(=O)C1C=C=CPC1 | 47 | -116 |
| hydrogen chloride | C/[O+]=c1/cccco1.[Cl-] | 100 | 11 |
| hydrazine | C#CC(CC(=O)OC)NN | 168 | -88 |
| phosphine | C#CC(P)/C=C(\O)OC | 179 | 9 |